Isomers, calculated energies in kcal/mol (gas phase, electronic energies; best shapes found; machine-learned potential, ±0.6 kcal/mol)

isomer,energy
C=C/C=C1\CN1N=C,0.0
C=CC#CC/N=N\C,1.3
C=CC#C[CH-]/[NH+]=N\C,2.2
CC=C=C=C/N=N\C,5.9

---

isomer,energy
CC(C(N)=O)/C(Cl)=C/Br,0.0
CC(C(=N)O)/C(Cl)=C/Br,12.8
C/C=C(Cl)/C(Br)=C(/N)O,16.5
C[C@H]1C(N)=C(Br)[C@]1(O)Cl,21.9
C[C@@H]1C(Cl)=C(Br)[C@]1(N)O,26.9